Easiest reactions found, calculated (gas phase, electronic energies; relative to separate molecules; from a machine-learned potential, ±4 kJ/mol)

CC1=CB1CN.CP1OC1(O)S

| product | barrier (kJ/mol) | reaction energy (kJ/mol) | kind |
|---|---|---|---|
| CC1=CB(CN)OC(O)(S)P1C | 123 | -341 |  |
| C/C(=B\CN)CCP1OC1(O)S | 278 | 9 |  |